Computed reactions, easiest found (electronic energies, gas phase; products apart; from a machine-learned potential, ±0.7 kcal/mol)

**CCB(C)/C(CC)=N/C=S**

| product | barrier (kcal/mol) | reaction energy (kcal/mol) |
|---|---|---|
| C/C=C(/N=C\S)B(C)CC | 26.1 | 1.1 |
| CC[C@@]1(/N=C\S)B(C)[C@H]1C | 47.2 | 24.9 |
| CCC1N=CSCCB1C | 64.0 | -9.3 |
| C.C=C(N=C=S)B(C)CC | 71.7 | -3.2 |